Calculated reactions (electronic energies, gas phase; ±0.6 kcal/mol)

reaction, barrier (kcal/mol)
S=C=NC1C=C(S)O1 >> O=C(S)/C=C/N=C=S  16.5
S=C=NC1C=C(S)O1 >> N#CSC1(S)C=CO1  40.1
S=C=NC1C=C(S)O1 >> OC(C=C=S)N=C=S  47.5
S=C=NC1C=C(S)O1 >> S=C=NC1CC(=S)O1  51.5